Addition, calculated barrier and reaction energy (gas phase, no zero-point energy; relative to separate molecules; closed-shell steps only; machine-learned potential)

(barrier, reaction energy; kcal/mol)
CS/C(N)=N\O.Clc1coc(Cl)n1>>CSC(=N)N(O)[C@H]1OC(Cl)=N[C@@H]1Cl  42 ± 1  -10 ± 1
CC1=C(S)CC1.[O-]/C=C1\[S+]2OC12S>>C=C1CC[C@]1(S)OC[C-]1[S+]2O[C@@]12S  45 ± 1  +2 ± 1
Cc1cc(F)n(C)n1.NCC(N)=C=S>>C[C@H]1[N-][N+](C)=C(F)[C@@H]1NCC(N)=C=S  85 ± 2  +34 ± 1
C=N/C(S)=C\C.CC(C)=CN=S>>C=C(C)/C=[N+](\[S-])C/N=C(\S)CC  36 ± 2  -30 ± 2
C=C=C(F)CO.FC1CC(Cl)=N1>>C#C[C@](F)(CO)N1[C@@H](F)C[C@@H]1Cl  31 ± 1  -23 ± 1
CC1=C(S)CC1.[O-]/C=C1\[S+]2OC12S>>C[C@]1([C@@H](O)[C-]2[S+]3O[C@]23S)CCC1=S  15 ± 1  -20 ± 1
CC1(F)CSC1.N#CCO>>N=C(CO)CC1(F)CSC1  92 ± 1  -11 ± 1
CCCC=C=S.COCC(=N)O>>CCC/C=C(/S)NC(=O)COC  6 ± 1  -32 ± 1
CO[Si]1(O)C=C1.FC1=NCC1Br>>CO[Si@]1(O)C[C@@H]1[C@@]1(F)N=C[C@H]1Br  33 ± 1  -27 ± 1
C#C/C=C(\N)O.CC1(C)CC1Br>>C=C=C[C@](N)(O)[C@]1(Br)CC1(C)C  59 ± 1  -13 ± 1